Calculated relative energies of isomers, kJ/mol (gas phase, no zero-point energy; best shapes found; ±3 kJ/mol)

isomer,energy
CCC(C(=S)/C=C\O)=C1CC1,0
CCC(=C1CC1)/C(S)=C/C=O,20
CC/C(C1=CC1)=C(S)/C=C\O,104

isomer,energy
CCC1SSC1=S,0
S=CCCC(=S)S,51
S=CCCC1SS1,56
S=C1CCC1SS,60
S[C@]12CC[C@H]1SS2,73
[S-]SC1CCC1=[SH+],174

isomer,energy
CCO[C@@H]1SC(=N)O[C@H]1N=O,0
CCO[C@H](SC#N)[C@@H](O)N=O,27
CCO[C@H](SC#N)[C@@H]([O-])[NH+]=O,165

isomer,energy
Nc1cccc(/C=C/[SiH3])c1,0
Nc1cccc(C2C[SiH2]2)c1,49
N=C1C=C(/C=C/[SiH3])C=CC1,109

isomer,energy
C=NC(C)OC1CC1,0
CC1OC2(CC2)N1C,29
C/C=[N+](\C)C1([O-])CC1,84

isomer,energy
SC/C=C/c1ccccc1,0
c1ccc(C2CCS2)cc1,1
C1=CC/C(=C\C2CS2)C=C1,118
C1=CC/C(=C/C2CS2)C=C1,123